Lowest calculated barriers found (gas phase, no zero-point energy; products apart; ±0.02 eV)

Start: COC(C)(O)N=C=N

| product | barrier (eV) | reaction energy (eV) | kind |
|---|---|---|---|
| COC(C)=O.N#CN | 0.97 | -0.35 |  |
| COC(C)=O.N=C=N | 1.45 | -0.20 |  |
| CC(=O)N=C=N.CO | 1.93 | 0.31 | loss of methanol |
| C/C(O)=N\C#N.CO | 1.99 | 0.13 | loss of methanol |
| CO/C(C)=N/C#N.O | 2.09 | -0.07 | loss of water |
| C/C(O)=N\C=N.C=O | 2.24 | 0.49 | loss of formaldehyde |
| COC(C)(O)NC#N | 3.51 | -0.17 |  |